Computed reactions and their energies (electronic energies, gas phase; relative to the pair in contact; ±0.5 kcal/mol)

Reactions of CC#[O+].OC1CS1

| product | reaction energy (kcal/mol) |
|---|---|
| CC(=O)OC1C[SH+]1 | -17.4 |
| CC(=O)C/[S+]=C/O | -21.0 |
| CC(=[OH+])OC1CS1 | -17.4 |